Calculated reactions, lowest barriers found (electronic energies, gas phase; products apart)

product, barrier, reaction energy (eV)

# CC1(O)C=C1Cl
C=C(Cl)C(C)=O	1.12 ± 0.02	-1.86 ± 0.02
C/C(O)=C\[C]Cl	1.12 ± 0.02	0.46 ± 0.02
C/C(O)=C/[C]Cl	1.19 ± 0.02	0.11 ± 0.02
C#CC(C)(O)Cl	1.62 ± 0.02	-0.70 ± 0.02
CC1=C(Cl)C1O	2.38 ± 0.02	-0.07 ± 0.02
CC1=CC1(O)Cl	2.39 ± 0.02	-0.25 ± 0.02

# SC1COCS1
S=CCOCS	1.85 ± 0.02	0.76 ± 0.02
OCSC1CS1	2.70 ± 0.02	0.30 ± 0.02
C1=CSCO1.S	2.89 ± 0.09	0.79 ± 0.02
S/C=C/OCS	2.93 ± 0.09	0.69 ± 0.02
S/C=C\OCS	2.97 ± 0.09	0.67 ± 0.02
C=C(S)SCO	3.38 ± 0.02	0.31 ± 0.02
COCSC=S	3.68 ± 0.02	0.47 ± 0.02
SC1CSCO1	3.85 ± 0.02	-0.11 ± 0.02